Easiest reactions found, calculated (electronic energies, gas phase; reactants and products apart; ±0.6 kcal/mol)

C=C=Cc1ccco1.CN
→ C[NH2+]C/[C-]=C\c1ccco1: reaction energy 34 kcal/mol, barrier 38 kcal/mol  (addition)
→ CC#Cc1ccco1.CN: reaction energy -2 kcal/mol, barrier 44 kcal/mol  (hydrogen shift, carried by another molecule)
→ C=C=C[C@H]1OC=C[C@@H]1NC: reaction energy 3 kcal/mol, barrier 61 kcal/mol  (addition)

* * *

C=C=CB(O)O.CN
→ C=C(C=[B-](O)O)[NH2+]C: reaction energy 4 kcal/mol, barrier 23 kcal/mol  (addition)

* * *

C=C=COC(C)=O.CN
→ [CH2-]/C(=C\OC(C)=O)[NH2+]C: reaction energy 21 kcal/mol, barrier 28 kcal/mol  (addition)
→ C=C=CO.CNC(C)=O: reaction energy -6 kcal/mol, barrier 29 kcal/mol

* * *

C=C=CC.CN
→ [CH2-]/C(=C/C)[NH2+]C: reaction energy 27 kcal/mol, barrier 32 kcal/mol  (addition)
→ C=[C-]C(C)[NH2+]C: reaction energy 36 kcal/mol, barrier 42 kcal/mol  (addition)